Calculated relative energies of isomers, kcal/mol (electronic energies, gas phase; best shapes found; machine-learned potential, ±0.8 kcal/mol)

O=C1C=C2OCNC2(Cl)CC1  0
C=NC1(Cl)CCC(=O)CC1=O  6
C=NC1(Cl)CCC(O)=CC1=O  7
C=NC1(Cl)CCC(=O)C=C1O  8
CN1[C@@H]2C(=O)[C@@]1(Cl)CC=C2O  32

C=C1C(=N)[C@@H](C)[C@H](C)N1S  0
C=C(C#N)N(S)C(C)CC  8
C=CC(C)C(=N)C(=C)NS  21